Calculated reactions, lowest barriers found (gas phase, electronic energies; relative to separate molecules; products apart, ions in contact; closed-shell steps only; machine-learned potential)

product, barrier, reaction energy (kcal/mol)

# N#CN=C=CNNP
N#C[N-]/C=C/N[N+]#[PH2]	29.3 ± 0.6	-13.3 ± 0.6
N#C/N=C/C=N.N=P	32.3 ± 0.6	-19.5 ± 0.6
N#C/N=C\C=N.N=P	35.4 ± 0.6	-18.6 ± 0.6
N#C/N=C\C=N\NP	41.6 ± 0.7	-32.8 ± 0.6
N#C/C=N/NP.[C-]#[NH+]	42.7 ± 0.7	-9.0 ± 0.6
N#CN=C=CN.N=P	50.7 ± 0.6	-0.3 ± 0.6
C#CNC#N.N=NP	50.8 ± 0.6	30.4 ± 0.6

# NCC(O)(O)OSBr
NC=C(O)O.OSBr	33.9 ± 0.6	25.5 ± 0.6
NCC(=O)O.OSBr	34.8 ± 0.6	3.5 ± 0.6
NCC(=O)OSBr.O	44.4 ± 0.6	7.2 ± 0.6
N/C=C(\O)OSBr.O	74.0 ± 0.6	28.0 ± 0.6

# C=C(C=O)C(=C)CC
CCC1=C(C=O)CC1	42.1 ± 0.3	5.2 ± 0.3
C=C(C=O)C1(C)CC1	75.7 ± 2.0	5.5 ± 0.3
C=C1COC(C)C1=C	80.0 ± 2.0	2.1 ± 0.3
C=C1CCC/C1=C\O	83.7 ± 0.4	-7.6 ± 0.3

# C#CC=C(N)N.CP1COC1=S
CP1COC12C=C=CC(N)(N)S2	16.7 ± 0.8	6.2 ± 0.9
CP1COC12SC=C=CC2(N)N	29.6 ± 0.9	6.9 ± 0.9
C=C=CC(N)=[NH2+].C=P1=C([S-])OC1	50.0 ± 0.8	41.7 ± 0.8

# C=NCC(=O)CO
O/C=C1/CNCO1	50.1 ± 0.5	1.5 ± 0.5
C#N.C=C(O)CO	54.1 ± 0.5	11.6 ± 0.5
CN1CC(=O)C1O	56.6 ± 0.5	6.9 ± 0.5
O=C1CNCOC1	57.0 ± 0.5	-7.3 ± 0.5
OCC1C=NCO1	57.6 ± 0.5	-3.3 ± 0.5
C=N/C=C(/O)CO	64.8 ± 0.5	7.2 ± 0.5
C=NC/C(O)=C\O	72.3 ± 0.5	10.6 ± 0.5

# C=C1C[C@@H]2C[C@H](O1)O2
C=CCC(=C)OC=O	53.2 ± 0.3	-10.9 ± 0.3
C=COC(=C)CC=O	53.5 ± 0.3	3.5 ± 0.3
CC(=O)CC1C=CO1	59.7 ± 0.4	5.1 ± 0.3
C=C(O)CC1C=CO1	63.0 ± 0.3	16.5 ± 0.3
C=C(C)OC1C=CO1	78.3 ± 0.5	22.0 ± 0.3

# OC1NOCOC1=C=S
O=CNOCOC#CS	43.5 ± 0.6	17.9 ± 0.6
NOCOC(=C=S)C=O	46.7 ± 0.6	5.3 ± 0.6
O.S=C=C1C=NOCO1	50.6 ± 0.6	2.6 ± 0.6
O/C=N/OCOC=C=S	67.3 ± 0.7	7.0 ± 0.6
O=CONC(O)C#CS	69.3 ± 0.6	-1.6 ± 0.7
C=O.NC(=O)C(O)=C=S	69.3 ± 0.7	-41.4 ± 0.6

# CC(=O)CC/C(O)=[O+]/CCN
CC(=O)CCC1(O)[NH2+]CCO1	4.2 ± 0.8	-8.2 ± 0.8
CCC(C)=O.O=C1[NH2+]CCO1	76.9 ± 0.8	1.8 ± 0.8

# C=C=C1CSCCC1=C
C=C1CC2=C1CSCC2	34.2 ± 0.6	-6.6 ± 0.6
C#CC1=C(C)CCSC1	48.5 ± 0.6	-2.9 ± 0.6
C=CC(=C)C(=C)CC=S	55.0 ± 0.6	6.2 ± 0.7
C#CCCSCC#CC	74.6 ± 0.7	33.2 ± 0.6

# OCC(Br)SCBr
Br.O/C=C/SCBr	46.0 ± 0.5	17.1 ± 0.5
C=C(Br)SCBr.O	67.7 ± 0.5	14.1 ± 0.5
OCC(CBr)SBr	71.5 ± 0.6	-3.6 ± 0.5
Br.C=O.[CH]SCBr	78.8 ± 0.5	89.3 ± 0.5
BrCBr.OCC=S	80.2 ± 2.1	25.0 ± 0.5
O=CCBr.SCBr	81.6 ± 0.5	15.9 ± 0.5
OC(Br)CSCBr	83.2 ± 0.5	-3.1 ± 0.5

# COCCC=[SH+]
C=[O+]CCCS	21.2 ± 0.4	7.9 ± 0.4
C=C[SH+]C.C=O	69.2 ± 0.4	6.4 ± 0.4

# CC/N=C(\C)N(C)OC
C=O.CCN/C(C)=N/C	40.8 ± 0.6	-22.7 ± 0.6
C=O.CCN/C(C)=N\C	41.0 ± 0.6	-18.4 ± 0.6
C=N/C(C)=N/CC.CO	59.5 ± 0.7	-13.6 ± 0.6
C=C([N-]CC)[NH+](C)OC	71.3 ± 0.6	43.1 ± 0.7